Hydrogen shift, calculated (electronic energies, gas phase; closed-shell steps only; machine-learned potential)

barrier, reaction energy in kcal/mol
- NC1=NCNC1=S → NC1=[NH+]CN=C1[S-]: 90.3 ± 0.6, 17.3 ± 0.5
- C[C@H]1C(=O)CN(C)[C@H]1C → CC1=[N+](C)C[C@H]([O-])[C@@H]1C: 66.4 ± 0.6, 42.9 ± 0.7
- CC1CCCN1COCCP → CC1[CH-]CC[NH+]1COCCP: 82.5 ± 0.8, 73.1 ± 0.8
- C=CC1(OCCC)CCNC1 → C=CC1(OCCC)[CH-]C[NH2+]C1: 72.7 ± 0.8, 66.1 ± 0.8
- S=C(Cl)N1CCCCN1 → S=C(Cl)[NH+]1CCC[CH-]N1: 88.2 ± 2.1, 79.5 ± 2.1
- CNC[C@H]1PNC[C@@H]1F → CNCC1P[NH2+]C[C-]1F: 78.7 ± 0.6, 71.3 ± 0.6